Reactions found by calculation (gas phase, electronic energies; products apart; closed-shell steps only; ±0.6 kcal/mol)

reactant: C/C=[N:1]\[C:2](C(Cl)OC)=[NH:3]
product: CC=[NH:1].COC(Cl)[C:2]#[N:3]
bonds: broken N1–C2, N3–H4; formed N1–H4
barrier: 58.5 kcal/mol
reaction energy: +13.2 kcal/mol